Computed reactant, transition state and product (electronic energies, gas phase; ±0.5 kcal/mol)

CCN1CNC1(C)C → C=NCC.CC(C)=N (retro-[2+2] cycloaddition)

22
reactant, positions in Å
C -0.70 1.69 -1.64
C 0.33 0.56 -1.57
N 0.06 -0.56 -0.68
C -1.29 -1.05 -0.40
N -0.91 -1.35 1.00
C 0.31 -0.52 0.78
C 1.62 -1.16 1.17
C 0.14 0.84 1.45
H -1.67 1.31 -1.96
H -0.83 2.20 -0.69
H -0.38 2.42 -2.38
H 0.46 0.15 -2.58
H 1.30 0.96 -1.28
H -1.61 -1.90 -0.99
H -2.07 -0.28 -0.42
H -0.62 -2.32 1.05
H 2.46 -0.55 0.83
H 1.71 -2.14 0.71
H 1.69 -1.26 2.26
H -0.86 1.23 1.29
H 0.87 1.56 1.08
H 0.28 0.72 2.53

22
transition state, 45 kcal/mol above the reactant
C -0.68 1.51 -2.41
C 0.18 0.25 -2.33
N 0.33 -0.32 -1.01
C -0.93 -0.66 -0.42
N -0.47 -1.36 0.79
C 0.34 -0.52 1.46
C 1.58 -1.07 2.09
C -0.14 0.81 1.95
H -1.72 1.29 -2.19
H -0.33 2.25 -1.70
H -0.64 1.94 -3.41
H -0.25 -0.51 -3.01
H 1.18 0.46 -2.70
H -1.55 -1.32 -1.05
H -1.58 0.16 -0.09
H 0.03 -2.19 0.51
H 2.36 -0.31 2.09
H 1.94 -1.94 1.55
H 1.39 -1.35 3.13
H -0.91 1.24 1.32
H 0.70 1.50 2.02
H -0.55 0.69 2.96

22
product, -2 kcal/mol relative to the reactant
C -0.41 1.36 -3.37
C 0.08 0.97 -1.98
N -0.26 2.01 -1.03
C -1.13 1.72 -0.16
N -0.51 -1.70 0.57
C 0.24 -1.35 1.55
C 1.65 -1.81 1.76
C -0.30 -0.42 2.59
H -1.50 1.40 -3.38
H -0.03 2.33 -3.65
H -0.09 0.63 -4.11
H -0.34 0.00 -1.68
H 1.17 0.88 -2.00
H -1.59 0.73 -0.10
H -1.43 2.47 0.56
H -0.00 -2.34 -0.04
H 2.33 -0.96 1.72
H 1.95 -2.53 1.00
H 1.76 -2.27 2.74
H -1.31 -0.11 2.33
H 0.33 0.46 2.67
H -0.31 -0.90 3.56

Changing bonds at start, saddle and product (Å; atoms numbered as listed): N3-C6 1.48, 2.48, 4.27; C4-N5 1.48, 1.47, 3.55


NC(=S)NC(=O)O → N=C(N)S.O=C=O (loss of carbon dioxide)

11
reactant, positions in Å
N 0.16 0.51 0.31
C 0.16 -0.77 -0.17
S -0.75 -1.32 -1.45
N 0.99 -1.59 0.48
C -0.56 1.66 -0.09
O -0.37 2.68 0.52
O -1.39 1.54 -1.10
H 0.76 0.73 1.09
H 1.00 -2.56 0.21
H 1.48 -1.32 1.32
H -1.37 0.61 -1.44

11
transition state, 19 kcal/mol above the reactant
N 0.18 0.53 0.35
C 0.23 -0.69 -0.07
S -0.74 -1.23 -1.42
N 1.03 -1.63 0.47
C -0.73 1.95 -0.18
O -0.38 2.83 0.56
O -1.43 1.66 -1.11
H 0.78 0.77 1.14
H 0.93 -2.59 0.18
H 1.52 -1.44 1.32
H -1.28 0.01 -1.56

11
product, +7 kcal/mol relative to the reactant
N 0.32 0.37 0.40
C 0.38 -0.84 -0.01
S -0.60 -1.37 -1.38
N 1.21 -1.84 0.46
C -1.14 2.64 -0.37
O -0.63 3.27 0.46
O -1.69 2.07 -1.22
H 0.94 0.52 1.19
H 0.93 -2.79 0.27
H 1.60 -1.69 1.37
H -1.20 -0.19 -1.51

Changing bonds at start, saddle and product (Å; atoms numbered as listed): N1-C5 1.42, 1.77, 2.81; O7-H11 0.99, 1.72, 2.33; S3-H11 2.03, 1.37, 1.34